Loss of nitrogen, calculated (gas phase, no zero-point energy; products apart; closed-shell steps only; machine-learned potential)

barrier, reaction energy in kcal/mol
C=CN1CCN=N1 → C=CN1CC1.N#N: 34 ± 2, -25 ± 1
C1CC(C2CN=NN2)C1 → CC(=N)C1CCC1.N#N: 38 ± 1, -50 ± 1
CS(=O)(=O)N1CCN=N1 → C/C=N/S(C)(=O)=O.N#N: 29 ± 1, -50 ± 1
O=[N+]([O-])N1CCN=N1 → C/C=N\[N+](=O)[O-].N#N: 26 ± 1, -52 ± 1
FC1CN=NN1 → CC(=N)F.N#N: 40 ± 1, -54 ± 1
COCC1CN=NN1 → COCC(C)=N.N#N: 42 ± 1, -49 ± 1
O=CC1CN=NN1 → N#N.N=CCC=O: 35 ± 1, -46 ± 1
NC1CN=NN1 → N#N.NC1CN1: 51 ± 2, -27 ± 1
CP(C)C1CN=NN1 → CP(C)CC=N.N#N: 31 ± 1, -48 ± 1
FCN1CCN=N1 → C/C=N/CF.N#N: 40 ± 1, -47 ± 1
O=[N+]([O-])C1CN=NN1 → N#N.N=CC[N+](=O)[O-]: 50 ± 2, -42 ± 1
COC(=O)N1CCN=N1 → C/C=N/C(=O)OC.N#N: 34 ± 1, -45 ± 1